Calculated barriers (gas phase, no zero-point energy; relative to separate molecules)

reaction, barrier (kcal/mol)
C1=CONC1.ClC1=COPC1>>ClC1=CPO[C@@H]1[C@H]1CNOC1,33.0 ± 2.1
C1=CONC1.ClC1=COPC1>>Cl[C@@]1([C@@H]2C=CNO2)COPC1,42.4 ± 0.8
C1=CONC1.ClC1=COPC1>>Cl[C@@H]1CPO[C@H]1[C@@H]1C=CNO1,43.0 ± 0.8
C1=CONC1.ClC1=COPC1>>ClC1=COP(C2CNOC2)C1,44.1 ± 0.8